Isomers by computed energy, eV (electronic energies, gas phase; best shapes found; from a machine-learned potential)

CO[C@H]1CC[C@H](N=O)S[C@@H]1C < CO[C@H]1CCC=[N+]([O-])S[C@@H]1C < CCC(CCC(=S)N=O)OC
0.00, 0.36 ± 0.03, 0.76 ± 0.03

C[C@@H]1C(=O)[C@H](Br)[C@@H]1N < CC1=C(Br)[C@@H](O)[C@@H]1N < C[C@H]1[C@@H](N)[C@@H]2O[C@]12Br
0.00, 0.58 ± 0.02, 1.33 ± 0.02

CC(CS)C(=O)C(O)O < C[C@H]1CS[C@@]1(O)C(O)O < CC(CS)C(O)=C(O)O < C/C(CS)=C(/O)C(O)O < C[C@H](CS)[C@@]1(O)O[C@@H]1O < C[C@H](CS)[C@]1(O)O[C@H]1O
0.00, 0.26 ± 0.03, 0.41 ± 0.03, 0.43 ± 0.03, 0.76 ± 0.03, 0.77 ± 0.03

C/C=C/CC/C(C)=N/C < C/C=C/CC/C(C)=N\C < C=CC(C)N(C)C(=C)C
0.00, 0.01 ± 0.03, 0.49 ± 0.03

CSC#CC(=O)C(C)(N)O < COC(=C=C=S)C(C)(N)O < CC(N)(O)C(O)=C=C1CS1
0.00, 0.42 ± 0.03, 0.63 ± 0.03

CC1=C(O)C2(CC2)NC1 < C[C@]12CCC(=NC1)[C@H]2O < CC12CCC(=C1O)NC2
0.00, 1.33 ± 0.09, 2.19 ± 0.09

CC1=NCC=C1Cl < CC1=C(Cl)CC=N1 < CC1=NC=CC1Cl
0.00, 0.13 ± 0.02, 0.23 ± 0.02

C/C(=C\SS)C1=NC(C)C1 < C/C(C=S)=C1\CC(C)N1S < C[C@H]1CC([C@H](C)C=S)=[N+]1[S-] < C/C(=C\[S-])[C@H]1C[C@H](C)[N+]1=S < C/C(=C\[S-])[C@H]1C[C@@H](C)[N+]1=S
0.00, 0.49 ± 0.03, 0.64 ± 0.03, 1.51 ± 0.09, 1.52 ± 0.09

O=C=CCCBr < C=C/C(O)=C\Br < O=C1CC1CBr < OC1=CC1CBr < O[C]/C=C\CBr
0.00, 0.31 ± 0.02, 0.85 ± 0.02, 1.69 ± 0.02, 2.06 ± 0.02

C=NC(=O)NS < SC1=NCNO1 < C=NC(=S)NO < C=NC(=S)ON < C=N/C(S)=[NH+]/[O-] < C=NC1(S)NO1
0.00, 1.33 ± 0.02, 1.41 ± 0.02, 1.83 ± 0.02, 1.87 ± 0.02, 2.52 ± 0.02